Lowest calculated barriers found (electronic energies, gas phase; relative to separate molecules; ±0.8 kcal/mol)

reaction, reaction energy, barrier (kcal/mol)
C#CB(N)CC.CSC(=S)C#N>>CCB(N)C1=CSC(SC)=C=N1,-3.7,27.8
C#CB(N)CC.CSC(=S)C#N>>C#C/C(=N\B(N)CC)C(=S)SC,-14.4,47.0
C#CB(N)CC.CSC(=S)C#N>>C#CB(CC)NSC(=C=N)SC,16.1,55.9
C#CB(N)CC.CSC(=S)C#N>>CCB(N)C1=NC(C(=S)SC)=C1,16.4,78.8